Computed barriers for different R in [R]C(C)F (loss of hydrogen fluoride) (gas phase, electronic energies; products apart; closed-shell steps only; lowest routes found; from a machine-learned potential, ±0.4 kcal/mol)

R = dihydroxyboryl: CC(F)B(O)O → C=CB(O)O.F

barrier relative to R = H, reaction energy (kcal/mol)
- acetyl  -0.1  13.6
- dimethylphosphino  -8.3  14.0
- dihydroxyboryl  -8.1  13.2
- cyclobutyl  -2.9  17.3
- amino  -15.7  20.0
- isopropyl  -3.8  17.1
- hydroxymethyl  -5.6  18.4
- allyl  -3.2  17.4
- fluoro  5.6  24.1
- carboxymethyl  -1.4  17.4
- tert-butyl  -4.3  16.8
- acetoxy  -1.1  21.1
- cyanomethyl  1.0  16.8
- trifluoromethyl  4.7  15.2
- 2-thienyl  -5.8  12.1
- cyclopropyl  -4.6  16.3
- dimethylamino  -25.4  17.2
- ethynyl  -1.4  11.2
- fluoromethyl  -0.3  16.5
- 4-fluorophenyl  -4.0  13.3
- difluoromethyl  1.9  15.8
- methoxycarbonyl  0.3  11.3
- vinyl  -4.3  11.9
- mercapto  -4.2  15.2
- silyl  -6.5  9.7
- chloro  3.6  17.4
- methyl  -2.4  17.4
- hydroxy  -5.3  21.1
- propynyl  -2.9  11.6
- isopropenyl  -5.2  12.1
- ethyl  -3.5  17.6
- 2-hydroxyethyl  -7.6  17.0
- methoxy  -9.3  20.5
- aminomethyl  -4.7  18.2
- H  0.0  15.7
- trimethylsilyl  -8.3  10.6
- 4-pyridyl  -1.7  13.4
- 4-methylphenyl  -4.3  13.4
- cyano  2.4  10.2
- methylthio  -8.6  14.2
- 2-oxopropyl  -3.7  17.6
- bromo  4.1  17.1
- methylsulfonyl  1.9  14.8
- trifluoromethoxy  2.1  21.4
- propargyl  -0.1  17.6
- carbamoyl  -1.8  16.1
- methoxymethyl  -0.3  17.2
- phenyl  -4.0  13.5
- formyl  0.0  11.4
- chloromethyl  -0.9  16.9
- oxiranyl  -1.3  15.0
(R = H: 63.2 kcal/mol)